Calculated reactions (gas phase, electronic energies; relative to separate molecules; ±0.7 kcal/mol)

Start: CC1(N)C(F)=C1Cl
* C/C(N)=C(/F)[C]Cl, activation energy 11 kcal/mol  (ring opening)
* C/C(N)=C(/Cl)[C]F, activation energy 13 kcal/mol  (ring opening)
* C/C(N)=C(\F)[C]Cl, activation energy 14 kcal/mol  (ring opening)

Start: C[C@@]12C(=S)[C@H]1[C@H]2N
* C/C(C=C=S)=C/N, activation energy 21 kcal/mol
* CC(=C=S)/C=C/N, activation energy 22 kcal/mol
* C=C1C(S)=CC1N, activation energy 44 kcal/mol

Start: C=C(S)C(C)F.P/C=C/CC=S
* C[C@@H](F)[C@](C)(S)S/C=C\C=C\P, activation energy 25 kcal/mol  (addition)
* C[C@@H](F)C(=S)C[C@H](P)CCC=S, activation energy 27 kcal/mol  (addition)
* C/C(F)=C(/S)CC(P)CCC=S, activation energy 35 kcal/mol  (addition)

Start: CSC1(CCl)CC(=S)NO1
* CSC1(CCl)CC(S)=NO1, activation energy 36 kcal/mol  ([1,3] hydrogen shift)
* CSSC(=N)CC(=O)CCl, activation energy 43 kcal/mol
* CSC1(CCl)C=C(S)NO1, activation energy 64 kcal/mol  ([1,3] hydrogen shift)
* CS.S=C1C/C(=C\Cl)ON1, activation energy 68 kcal/mol  (loss of methanethiol)